Ring closure (ring of 6): 4 computed examples (electronic energies, gas phase; closed-shell steps only; from a machine-learned potential)

reaction energy, barrier in kcal/mol
CC(C)=C(N)C(=O)SC#CF>>CC1(C)C(F)=C=[S+]C([O-])=C1N  4.8 ± 2.2  21.9 ± 0.8
CC=C=CC(=O)CCN>>C/C=C1/C=C([O-])CC[NH2+]1  13.2 ± 0.6  26.1 ± 0.7
CC#C/C(C)=N\C1=CC1C>>CC1=C=C(C)[C@@H]2C(=N1)[C@@H]2C  11.2 ± 0.7  29.3 ± 0.7
C=C/C(N=C)=C(/C)C#N>>C=NC1=CCN=C=C1C  46.9 ± 0.7  56.9 ± 0.6